Isomers, calculated energies in kcal/mol (gas phase, no zero-point energy; best shapes found; from a machine-learned potential, ±0.6 kcal/mol)

C=C(Br)C/N=C(/F)Cl  0.0
C=C(Cl)C/N=C(/F)Br  0.5
C=C/C=N/C(F)(Cl)Br  3.4
C=C(F)C/N=C(/Cl)Br  3.7
C=C1CN1C(F)(Cl)Br  30.1
F[C@](Cl)(Br)N1[C@H]2C[C@H]21  49.6
F[C-](Cl)[N+]1=C(CBr)C1  62.3

---

C=C/C=C(\O)C(=O)OC  0.0
C/C=C\C(=O)C(=O)OC  2.2
C=C/C=C(/O)C(=O)OC  3.1
C=CCC(=O)C(=O)OC  4.8
COC(=O)C1(O)C=CC1  17.6
COC(=O)[C@]12CC[C@H]1O2  29.4
CO[C@]1(O)O[C@]12C=CC2  50.8
CO[C@]1(O)[C@H]2C=C[C@]21O  67.4

---

C=C(F)OCNC=O  0.0
C=C1OCNC(F)O1  3.8
C=C1OCNOC1F  42.8
C=C1OCNC1OF  82.3
C=NC(OF)C(=C)O  91.5

---

CC/C=C1\O[SiH2]CC1O  0.0
C/C=C/[C@H]1O[SiH2]C[C@H]1O  2.2
C/C=C/C(=O)C(O)C[SiH3]  31.2
C/C=C/C(O)=C(\O)C[SiH3]  41.8
C/C=C/[C@]1(O)O[C@H]1C[SiH3]  52.4